Reactions found by calculation (electronic energies, gas phase)

CC1(C)CCN=[C:2]=C1N=[CH2:1]>>CC1(C)CCN=[C:2]2C1=N[CH2:1]2
formed C1–C2
activation energy 44 ± 3 kJ/mol   ΔE -122 ± 3 kJ/mol

C=N[C:1]1=C=[N:2][CH2:3]CC1(C)C>>C=N[C:1]1(C#[N:2])C(C)(C)C[CH2:3]1
broken N2–C3; formed C1–C3
activation energy 121 ± 9 kJ/mol   ΔE -152 ± 3 kJ/mol

C[C:3]1([CH3:4])CCN=C=[C:2]1N=[CH2:1]>>C[C:3](CCN=C=[C:2]=N[CH3:1])=[CH2:4]
broken C2–C3, C4–H5; formed C1–H5
activation energy 263 ± 4 kJ/mol   ΔE 48 ± 3 kJ/mol

CC1(C)C[CH2:3]N=[C:2]=C1N=[CH2:1]>>CC1(C)C[CH:3]2N=[C:2]2/C1=N\[CH3:1]
broken C3–H4; formed C1–H4, C2–C3
activation energy 289 ± 3 kJ/mol   ΔE 9 ± 3 kJ/mol